Loss of bromide: 10 computed examples (gas phase, electronic energies; relative to separate molecules; products in contact; closed-shell steps only; machine-learned potential)

(reaction energy; kcal/mol)
NN.OCBr | C=O.N[NH3+].[Br-] | -8.1 ± 0.4
C=CN(C)C.NCBr | C=C[NH+](C)C.C=N.[Br-] | 11.9 ± 0.6
C/N=C1\C=C(Cl)CC1(N)Br | C=[NH+]C1=C(N)CC(Cl)=C1.[Br-] | 3.4 ± 0.7
Br.NCCBr | C=[NH2+].CBr.[Br-] | 10.4 ± 0.4
C#CCCBr.C=[N+](C)[O-] | C#CC=C.C=[N+](C)O.[Br-] | 1.7 ± 0.7
N#CCCBr.NO | C=CC#N.[Br-].[NH3+]O | -4.1 ± 0.6
C[C@H](CBr)[C@@H]1CO1 | C[C@@H]1C[O+]2C[C@@H]12.[Br-] | 59.4 ± 0.5
N=C1COC(Br)C1 | N=C1C=C[OH+]C1.[Br-] | 66.8 ± 0.5
COCCBr | C=[O+]CC.[Br-] | 66.7 ± 2.0
COC(=O)CBr | C=[O+]C(C)=O.[Br-] | 74.1 ± 2.0